Lowest calculated barriers found (gas phase, electronic energies; reactants and products apart; closed-shell steps only; from a machine-learned potential)

reactant: C=C(C)N(C)COC
product: CN1COCC1(C)C
reaction energy: -56 ± 2 kJ/mol
barrier: 351 ± 2 kJ/mol

reactant: C=C(C)N(C)COC
product: C=O.CC/C(C)=N\C
reaction energy: 22 ± 2 kJ/mol
barrier: 351 ± 2 kJ/mol

reactant: C=C(C)N(C)COC
product: CC1CCOCN1C
reaction energy: -69 ± 2 kJ/mol
barrier: 473 ± 3 kJ/mol


reactant: CCC#CN(S)COC
product: CCC=C=[N+]([S-])COC
reaction energy: 16 ± 3 kJ/mol
barrier: 181 ± 3 kJ/mol

reactant: CCC#CN(S)COC
product: CCC(S)=C=NCOC
reaction energy: -102 ± 3 kJ/mol
barrier: 205 ± 9 kJ/mol

reactant: CCC#CN(S)COC
product: C=O.CCC#CN(C)S
reaction energy: 64 ± 3 kJ/mol
barrier: 312 ± 3 kJ/mol

reactant: CCC#CN(S)COC
product: C=O.CCC(C)=C=NS
reaction energy: -33 ± 3 kJ/mol
barrier: 342 ± 3 kJ/mol


reactant: OB1CCO1.S=C=C1NN1
product: CCOB(O)N1NC1=C=S
reaction energy: -163 ± 3 kJ/mol
barrier: 201 ± 3 kJ/mol